Calculated relative energies of isomers, kcal/mol (electronic energies, gas phase; best shapes found; ±0.6 kcal/mol)

CSC(=O)CON=O  0
CSC(=O)C[N+](=O)[O-]  1
CSC(=O)/C=[N+](/[O-])O  6
C=[N+]([O-])OC(=O)SC  14
CS(=O)C(=O)CN=O  21